Calculated relative energies of isomers, kcal/mol (gas phase, no zero-point energy; best shapes found; ±0.5 kcal/mol)

isomer,energy
C=CCC(=N)SC,0.0
CSC1=NCC1C,7.4
CS[C@@]12C[C@@H]1CN2,27.6